Easiest reactions found, calculated (gas phase, electronic energies; products apart)

reaction, barrier, reaction energy (kcal/mol)
CCOC(C)(S)OCC#CN >> CCO[C@@]1(C)OC[C@H]([C]N)S1  37.8 ± 0.8  -9.1 ± 0.8
CCOC(C)(S)OCC#CN >> CCOC(C)=S.NC#CCO  38.1 ± 0.8  3.4 ± 0.8
CCOC(C)(S)OCC#CN >> CC(=S)OCC#CN.CCO  42.7 ± 0.8  4.7 ± 0.8
CCOC(C)(S)OCC#CN >> CCOC1(C)OCC=C(N)S1  51.6 ± 2.2  -38.0 ± 0.8
CCOC(C)(S)OCC#CN >> CCOC(C)(S)OCC=C=N  63.4 ± 0.8  -11.9 ± 0.8
CCOC(C)(S)OCC#CN >> C=C.CC(O)(S)OCC#CN  69.8 ± 0.8  18.0 ± 0.8
CCOC(C)(S)OCC#CN >> C=O.CC(=O)S.CCC#CN  78.3 ± 0.8  11.2 ± 0.8